Calculated reactions, lowest barriers found (gas phase, electronic energies; products apart, ions in contact; machine-learned potential, ±0.5 kcal/mol)

Start: CS/C(=C/N)C(=N)F
1. CS/C(C=N)=C(/N)F; barrier 12.0 kcal/mol, ΔE = 6.8 kcal/mol
Start: CCC(=O)NC(N)Cl
1. CCC(=O)NC=[NH2+].[Cl-]; barrier 14.4 kcal/mol, ΔE = -7.1 kcal/mol
2. CC/C(O)=N\C(N)Cl; barrier 45.9 kcal/mol, ΔE = 10.0 kcal/mol
3. C/C=C(\O)NC(N)Cl; barrier 73.3 kcal/mol, ΔE = 23.3 kcal/mol
Start: CC(=O)C(C)=C=N
1. C/C(O)=C(\C)C#N; barrier 28.9 kcal/mol, ΔE = -15.1 kcal/mol
2. CC(=N)C(C)=C=O; barrier 59.5 kcal/mol, ΔE = -3.0 kcal/mol
3. C/C(O)=C1/CC1=N; barrier 61.8 kcal/mol, ΔE = 33.8 kcal/mol
4. CC(=O)C(C)C#N; barrier 63.8 kcal/mol, ΔE = -18.4 kcal/mol
5. Cc1cnoc1C; barrier 66.9 kcal/mol, ΔE = 3.9 kcal/mol
6. C=C(O)C(C)=C=N; barrier 67.7 kcal/mol, ΔE = 15.9 kcal/mol
7. C.CC(=C=O)C#N; barrier 75.5 kcal/mol, ΔE = 7.3 kcal/mol